Calculated reactions, lowest barriers found (gas phase, no zero-point energy; products apart; ±0.7 kcal/mol)

OC(Br)PC1CCNCC1
* Br.O=CPC1CCNCC1, activation energy 37.9 kcal/mol   energy change 11.7 kcal/mol  (loss of hydrogen bromide)
* OC(PBr)C1CCNCC1, activation energy 46.1 kcal/mol   energy change -16.2 kcal/mol
* O=C[PH2](Br)C1CCNCC1, activation energy 50.5 kcal/mol   energy change 11.9 kcal/mol
* Br/C=P\C1CCNCC1.O, activation energy 68.7 kcal/mol   energy change 12.0 kcal/mol  (loss of water)